Easiest reactions found, calculated (gas phase, no zero-point energy; relative to separate molecules; products apart, ions in contact; closed-shell steps only; machine-learned potential)

# O=C1NC(F)=NCC1O

| product | barrier (kcal/mol) | reaction energy (kcal/mol) | kind |
|---|---|---|---|
| OC1=NC(F)=NCC1O | 50.4 ± 0.6 | +13.5 ± 0.6 | [1,3] hydrogen shift |
| O=C1NC(F)=[NH+]CC1[O-] | 57.6 ± 0.6 | +47.3 ± 0.6 | [1,4] hydrogen shift |
| O.O=c1ccnc(F)[nH]1 | 70.2 ± 0.6 | -0.7 ± 0.6 | loss of water |
| F.O=C1N=C=NCC1O | 71.0 ± 0.6 | +56.1 ± 0.6 | loss of hydrogen fluoride |
| C=NC(=N)F.O=C=CO | 75.3 ± 0.7 | +75.3 ± 0.6 | retro-[4+2] cycloaddition |
| N=C(F)/N=C\C(O)C=O | 78.0 ± 0.6 | +37.5 ± 0.6 |  |
| OC1=C(O)NC(F)=NC1 | 83.7 ± 0.6 | +22.0 ± 0.6 | [1,3] hydrogen shift |
| N/C(F)=N\CC(O)=C=O | 86.7 ± 0.6 | +42.0 ± 0.6 |  |
| C/N=C(/F)NC(=O)C=O | 98.8 ± 0.7 | +22.9 ± 0.6 |  |

# CS(=O)C(O)[CH-]C#N

| product | barrier (kcal/mol) | reaction energy (kcal/mol) | kind |
|---|---|---|---|
| CS([O-])=C=CC#N.O | 36.3 ± 0.6 | +8.2 ± 0.6 | loss of water |

# CC(F)(CBr)CC1=NNO1

| product | barrier (kcal/mol) | reaction energy (kcal/mol) | kind |
|---|---|---|---|
| CC(F)(CBr)CC(=O)N=N | 18.8 ± 0.7 | -35.5 ± 0.7 | ring opening |
| CC(F)(CBr)CC#[N+]N[O-] | 55.0 ± 0.7 | +43.7 ± 0.7 | ring opening |
| C=C(CBr)CC1=NNO1.F | 61.0 ± 0.7 | +16.0 ± 0.7 | loss of hydrogen fluoride |

# C=CC(/C=C/CCl)=N/N

| product | barrier (kcal/mol) | reaction energy (kcal/mol) | kind |
|---|---|---|---|
| C=C/C(=C/CCCl)N=N | 33.7 ± 0.6 | +10.3 ± 0.6 | [1,5] hydrogen shift |

# CN1OCC(N)=C1O

| product | barrier (kcal/mol) | reaction energy (kcal/mol) | kind |
|---|---|---|---|
| C/N=C(\O)C(N)C=O | 32.1 ± 2.1 | -42.5 ± 0.6 |  |
| C/N=C(/O)C(N)C=O | 32.2 ± 0.6 | -43.0 ± 0.6 |  |
| C[NH+]1OCC(N)=C1[O-] | 45.5 ± 0.6 | +12.2 ± 0.6 | [1,3] hydrogen shift |

# C[N+](C)=CC(C)(C)C

| product | barrier (kcal/mol) | reaction energy (kcal/mol) | kind |
|---|---|---|---|
| C/C=[N+](/C)C(C)(C)C | 74.4 ± 0.6 | -1.4 ± 0.6 |  |
| C=[N+](C)CC(C)(C)C | 80.2 ± 0.7 | +3.4 ± 0.6 | [1,3] hydrogen shift |

# C=CN1NN1

| product | barrier (kcal/mol) | reaction energy (kcal/mol) | kind |
|---|---|---|---|
| C=C[N-][NH+]=N | 26.9 ± 2.0 | -27.3 ± 0.3 | ring opening |
| C=[C-]N1N[NH2+]1 | 67.4 ± 0.4 | +66.8 ± 0.4 | [1,3] hydrogen shift |

# CCC1=CON1SCO

| product | barrier (kcal/mol) | reaction energy (kcal/mol) | kind |
|---|---|---|---|
| CC/C(C=O)=N\SCO | 5.8 ± 0.6 | -61.9 ± 0.6 | ring opening |
| C=O.CC/C(C=O)=[NH+]\[S-] | 24.2 ± 0.6 | -37.6 ± 0.7 | loss of formaldehyde |
| C=O.CCC1=[N+]([S-])OC1 | 40.2 ± 0.7 | +14.8 ± 0.7 | loss of formaldehyde |
| C=O.CCC1=CON1S | 59.8 ± 0.7 | +22.2 ± 0.6 | loss of formaldehyde |

# BCC(C)=N.C=C(O)C(N)Br

| product | barrier (kcal/mol) | reaction energy (kcal/mol) | kind |
|---|---|---|---|
| CC(=N)CB[C@](C)(O)[C@@H](N)Br | 2.1 ± 0.8 | -29.7 ± 0.8 | addition |
| BCC(C)(N)C/C(O)=C(/N)Br | 31.3 ± 0.8 | -17.3 ± 0.8 | addition |

# CC1C(=O)N(O)SC1=S

| product | barrier (kcal/mol) | reaction energy (kcal/mol) | kind |
|---|---|---|---|
| CC1C(=O)N([O-])[S+]=C1S | 50.6 ± 0.7 | +38.9 ± 0.6 | [1,5] hydrogen shift |
| Cc1c(S)sn(O)c1=O | 52.3 ± 0.6 | -1.3 ± 0.6 |  |
| CC(=C=S)C(=O)N(O)S | 61.0 ± 0.6 | +22.4 ± 0.7 |  |

# CONC(C)O.NO[C@H]1O[C@H]1F

| product | barrier (kcal/mol) | reaction energy (kcal/mol) | kind |
|---|---|---|---|
| CC=O.CON[C@@H](F)[C@H](O)ON | 44.8 ± 0.8 | -19.3 ± 0.8 |  |

# CN1N(CCN)[S+]1[BH2-]C(=O)Cl

| product | barrier (kcal/mol) | reaction energy (kcal/mol) | kind |
|---|---|---|---|
| C/N=[N+](/CCN)S[BH2-]C(=O)Cl | 21.0 ± 0.8 | -24.9 ± 0.8 | ring opening |
| C/N=S(\[BH2-]C(=O)Cl)#[N+]CCN | 30.1 ± 2.1 | +0.3 ± 0.8 | ring opening |